Calculated reactions, lowest barriers found (gas phase, electronic energies; products apart; from a machine-learned potential, ±0.02 eV)

CCC/C(N)=C/CO
→ C=CC(=N)CCC.O: Ea = 1.60 eV   ΔE 0.39 eV